Lowest calculated barriers found (gas phase, electronic energies; relative to the pair in contact; products in contact; closed-shell steps only; machine-learned potential, ±0.6 kcal/mol)

reactant: C=[O+]C.CC(=O)OC=N
product: C/[O+]=C(\C)OC=N.C=O
barrier: 53.8 kcal/mol
reaction energy: -2.4 kcal/mol

reactant: C=[O+]C.CC(=O)OC=N
product: C/[O+]=C(/C)OC=N.C=O
barrier: 54.6 kcal/mol
reaction energy: 8.6 kcal/mol

reactant: N=CCO.O=N[O-]
product: C=N.C=O.O=N[O-]
barrier: 65.0 kcal/mol
reaction energy: 19.9 kcal/mol

reactant: C[C+](C)C.N=CC=O
product: COC(C=N)[C+](C)C
barrier: 117.7 kcal/mol
reaction energy: 11.8 kcal/mol